Calculated reactions, lowest barriers found (gas phase, no zero-point energy; closed-shell steps only)

C=C[C@@H]1C[C@H]1OCC
- C/C=C\C=C\OCC: barrier 231 ± 2 kJ/mol, ΔE -63 ± 1 kJ/mol
- CCOC1C=CCC1: barrier 241 ± 8 kJ/mol, ΔE -102 ± 1 kJ/mol  ([1,3] shift of a group)
- C=C/C=C/COCC: barrier 257 ± 1 kJ/mol, ΔE -38 ± 1 kJ/mol
- C=C(/C=C\C)OCC: barrier 258 ± 1 kJ/mol, ΔE -61 ± 1 kJ/mol

N#CC/C=C(/N)C(O)=S
- N#CC/C=C(/N)C(=O)S: barrier 126 ± 3 kJ/mol, ΔE -7 ± 3 kJ/mol  ([1,3] hydrogen shift)
- N#CCCC(=[NH2+])C(=O)[S-]: barrier 139 ± 3 kJ/mol, ΔE 14 ± 3 kJ/mol  ([1,4] hydrogen shift)
- N#C/C=C\C(N)=C(\O)S: barrier 149 ± 3 kJ/mol, ΔE 26 ± 3 kJ/mol  ([1,5] hydrogen shift)
- C=C/C(N)=C(/O)SC#N: barrier 206 ± 3 kJ/mol, ΔE 71 ± 3 kJ/mol  ([1,5] shift of a group)
- N=C1CC1C(=N)C(O)=S: barrier 262 ± 3 kJ/mol, ΔE 147 ± 3 kJ/mol
- N#CCCC(=N)C(O)=S: barrier 267 ± 3 kJ/mol, ΔE -21 ± 3 kJ/mol  ([1,3] hydrogen shift)
- N#C/C=C\[C@@]1(N)S[C@@H]1O: barrier 274 ± 9 kJ/mol, ΔE 62 ± 3 kJ/mol